Calculated reactions, lowest barriers found (gas phase, no zero-point energy; reactants and products apart; closed-shell steps only)

reactant: CN(S)OC#N.O=C(Br)PNO
product: CN(S)O/C=N/P(NO)C(=O)Br
barrier: 183 ± 4 kJ/mol
reaction energy: -140 ± 4 kJ/mol

* * *

reactant: CON(P)C(C)=C=S
product: CO[N+](=P)/C(C)=C/[S-]
barrier: 82 ± 3 kJ/mol
reaction energy: -30 ± 9 kJ/mol

reactant: CON(P)C(C)=C=S
product: C/C(C=S)=N\P.C=O
barrier: 106 ± 2 kJ/mol
reaction energy: -144 ± 2 kJ/mol

reactant: CON(P)C(C)=C=S
product: COC(=S)/C(C)=N\P
barrier: 129 ± 9 kJ/mol
reaction energy: -242 ± 2 kJ/mol

reactant: CON(P)C(C)=C=S
product: CO[PH2]=NC(C)=C=S
barrier: 139 ± 9 kJ/mol
reaction energy: -196 ± 2 kJ/mol

reactant: CON(P)C(C)=C=S
product: CC#CS.CON=P
barrier: 167 ± 2 kJ/mol
reaction energy: +102 ± 2 kJ/mol

* * *

reactant: C/C(CCN)=N\C#CCl
product: C=C(CCN)N=C=CCl
barrier: 206 ± 3 kJ/mol
reaction energy: -24 ± 3 kJ/mol

* * *

reactant: C1CC2=NC(CO1)CS2
product: C1=NC2(CCOC2)SC1
barrier: 199 ± 9 kJ/mol
reaction energy: -88 ± 3 kJ/mol

reactant: C1CC2=NC(CO1)CS2
product: C1=C2NC(COC1)CS2
barrier: 246 ± 3 kJ/mol
reaction energy: +24 ± 3 kJ/mol

reactant: C1CC2=NC(CO1)CS2
product: SCC1COCC=C=N1
barrier: 260 ± 9 kJ/mol
reaction energy: +96 ± 3 kJ/mol

reactant: C1CC2=NC(CO1)CS2
product: C=C/N=C1/CCOCS1
barrier: 295 ± 3 kJ/mol
reaction energy: -28 ± 3 kJ/mol

reactant: C1CC2=NC(CO1)CS2
product: CC1=NC(=S)CCOC1
barrier: 309 ± 3 kJ/mol
reaction energy: -50 ± 3 kJ/mol

reactant: C1CC2=NC(CO1)CS2
product: C=C1COCCC(=S)N1
barrier: 367 ± 3 kJ/mol
reaction energy: -67 ± 3 kJ/mol